Calculated reaction path (gas phase, no zero-point energy; machine-learned potential, ±1.4 kcal/mol)

C[C@H]1N[C@@H]2CC[C@]12NO → C/C=C(/CCC=N)NO

21
reactant, positions in Å
C 1.6 1.0 -1.4
C 0.8 0.9 -0.2
N -0.5 1.6 -0.3
C -1.3 0.4 0.1
C -1.4 0.1 1.6
C -0.1 -0.9 1.5
C 0.0 -0.5 0.0
N 0.3 -1.5 -0.9
O -0.7 -2.5 -0.8
H 1.1 0.8 -2.3
H 2.5 0.4 -1.4
H 2.0 2.0 -1.5
H 1.4 1.1 0.7
H -0.6 2.4 0.3
H -2.2 0.2 -0.5
H -2.3 -0.5 1.9
H -1.3 1.0 2.2
H -0.4 -1.9 1.6
H 0.7 -0.6 2.2
H 0.3 -1.2 -1.8
H -0.3 -3.3 -0.6

21
transition state, 47.3 kcal/mol above the reactant
C 1.4 1.0 -1.6
C 0.7 0.8 -0.2
N -0.6 1.5 -0.2
C -1.7 0.8 0.3
C -1.4 0.1 1.6
C -0.2 -0.9 1.5
C 0.6 -0.6 0.2
N 0.8 -1.7 -0.6
O -0.5 -2.4 -1.0
H 0.7 0.5 -2.4
H 2.4 0.5 -1.6
H 1.5 2.0 -1.8
H 1.4 1.3 0.5
H -0.5 2.4 0.3
H -2.3 0.3 -0.4
H -2.3 -0.4 2.0
H -1.2 0.9 2.4
H -0.6 -1.9 1.5
H 0.5 -0.7 2.4
H 1.2 -1.4 -1.5
H -0.3 -3.3 -0.8

21
product, -14.9 kcal/mol relative to the reactant
C 2.3 -0.0 -1.7
C 1.4 0.3 -0.5
N -2.0 2.7 0.6
C -1.6 1.5 0.2
C -1.7 0.3 1.0
C -0.2 -0.2 1.3
C 0.6 -0.6 0.1
N 0.5 -1.9 -0.2
O -0.8 -2.4 -0.3
H 1.8 -0.7 -2.4
H 3.2 -0.5 -1.4
H 2.5 0.9 -2.2
H 1.5 1.3 -0.0
H -2.3 2.7 1.5
H -1.3 1.4 -0.8
H -2.2 -0.5 0.5
H -2.2 0.5 1.9
H -0.3 -1.1 2.0
H 0.3 0.6 1.9
H 0.9 -2.1 -1.2
H -0.8 -3.2 0.2

Bond lengths, start to saddle to product (Å; atoms in order): C2–N3 1.49, 1.53, 4.32; C4–C7 1.57, 2.63, 3.09